Calculated reactions, lowest barriers found (gas phase, electronic energies; products apart; from a machine-learned potential, ±0.6 kcal/mol)

C[C@@H]([SiH3])C(=N)[C@H](O)C#N

| product | reaction energy (kcal/mol) | barrier (kcal/mol) |
|---|---|---|
| CC([SiH3])C#N.N=C=CO | 39 | 53 |
| C[C@H]1[SiH2]N=C[C@@H](O)C1=N | -22 | 63 |
| CC([SiH3])C(=N)C=O.[C-]#[NH+] | 32 | 86 |
| C[C@@H]([SiH3])C1=NC(=N)[C@H]1O | 19 | 92 |
| CC[SiH3].N#CC(O)C#N | 20 | 106 |

C=C[C@@H]1[C@@H]2C[C@]12CO

| product | reaction energy (kcal/mol) | barrier (kcal/mol) |
|---|---|---|
| C/C=C\C1(CO)C=C1 | 9 | 51 |
| C/C=C\C1C=C1CO | 6 | 53 |